Computed reactions and their energies (electronic energies, gas phase; products apart; ±0.6 kcal/mol)

reaction, reaction energy (kcal/mol)
NCCC(O)(Cl)CBr>>Cl.NCCC(=O)CBr  9
NCCC(O)(Cl)CBr>>Cl.NC/C=C(/O)CBr  20
NCCC(O)(Cl)CBr>>Cl.NC/C=C(\O)CBr  14
NCCC(O)(Cl)CBr>>C=CC(O)(Cl)CBr.N  17
NCCC(O)(Cl)CBr>>CBr.NCCC(=O)Cl  7
NCCC(O)(Cl)CBr>>CCN.O=C(Cl)CBr  13